Lowest calculated barriers found (gas phase, electronic energies; machine-learned potential, ±0.9 kcal/mol)

# O=C1CC(=O)N(C(F)(F)F)C(=O)N1
1. O=C1CC(O)=NC(=O)N1C(F)(F)F; Ea = 48 kcal/mol; ΔE = 13 kcal/mol  ([1,3] hydrogen shift)
2. O=C1CC(=O)N(C(F)(F)F)C(O)=N1; Ea = 48 kcal/mol; ΔE = 19 kcal/mol  ([1,3] hydrogen shift)
3. O=C=CC(=O)NC(=O)NC(F)(F)F; Ea = 62 kcal/mol; ΔE = 25 kcal/mol
4. O=c1cc(O)[nH]c(=O)n1C(F)(F)F; Ea = 67 kcal/mol; ΔE = 9 kcal/mol  ([1,3] hydrogen shift)
5. O=C=NC(=O)C/C(O)=N/C(F)(F)F; Ea = 75 kcal/mol; ΔE = 21 kcal/mol
6. O=C=NC(=O)CC(=O)NC(F)(F)F; Ea = 76 kcal/mol; ΔE = 10 kcal/mol
7. O=C1C/C(=N/C(F)(F)F)OC(=O)N1; Ea = 77 kcal/mol; ΔE = 10 kcal/mol  ([1,3] shift of a group)